Isomers by computed energy, eV (gas phase, electronic energies; best shapes found)

O=C/C(O)=C/F  0.00
O=C1COC1F  0.47 ± 0.02
OC1=COC1F  1.30 ± 0.02
OC1C=[O+][C-]1F  3.30 ± 0.09

C=NOC(CCC)C(=C)C  0.00
C=CC(C)(CCC)ON=C  0.02 ± 0.03
C=NO[C@]1(CCC)C[C@@H]1C  0.26 ± 0.03
C/C=C(/CCC)CCN=O  0.28 ± 0.03
C=C(CCC)C(C)CN=O  0.33 ± 0.03

C=CC1OC=NC1=C  0.00
C=CC=C=CNC=O  0.46 ± 0.02
C#C[C@H]1OC=N[C@@H]1C  0.72 ± 0.02
C#CC(C=C)OC=N  1.51 ± 0.02

CC(Cl)CC=O  0.00
CC(Cl)/C=C/O  0.35 ± 0.02
C/C=C/C(O)Cl  0.39 ± 0.02